Computed reactions and barriers (electronic energies, gas phase; reactants and products apart; machine-learned potential)

C=C[CH:1]([SiH3])/C(C)=[N:2]/C>>C=C/[C:1]([SiH3])=C(\C)[NH:2]C
broken C1–H3; formed N2–H3
activation energy 51.8 ± 0.6 kcal/mol, reaction energy 2.5 ± 0.6 kcal/mol

C/C([CH:3]([SiH3])[CH:2]=[CH2:1])=[N:4]\C>>C/C(=[CH:3]/[SiH3])[NH:4]C.[CH:1]#[CH:2]
broken C1–H5, C2–C3; formed N4–H5
activation energy 64.8 ± 0.6 kcal/mol, reaction energy 40.2 ± 0.6 kcal/mol

C/[C:3](=N\[CH3:4])C([SiH3])[CH:2]=[CH2:1]>>C[C@@:3]1(N=[CH2:4])[C@H]([SiH3])[C@H:2]1[CH3:1]
broken C4–H5; formed C1–H5, C2–C3
activation energy 65.2 ± 0.6 kcal/mol, reaction energy 5.7 ± 0.6 kcal/mol

C1C(N=[CH2:1])=[N:2]1.C1NC1S[CH2:4][NH2:3]>>C1/C(=N/[CH3:1])[NH:2]1.C1NC1S[CH:4]=[NH:3]
broken N3–H5, C4–H6; formed C1–H6, N2–H5
activation energy 30.7 ± 0.8 kcal/mol, reaction energy -5.5 ± 0.8 kcal/mol

C1=C2NC[CH:4]1[O:3][CH2:2][CH2:1]2>>C1=[CH:4]CNC1=[CH2:1].[CH2:2]=[O:3]
broken C1–C2, O3–C4
activation energy 12.4 ± 0.6 kcal/mol, reaction energy -21.0 ± 0.6 kcal/mol

C1CC2=[CH:1]C(C[NH:2]2)O1>>C1CC2=[N:2]CC(O1)[CH2:1]2
broken N2–H3; formed C1–H3
activation energy 68.3 ± 2.2 kcal/mol, reaction energy -14.3 ± 0.6 kcal/mol

C[C:2](F)(N=[CH2:1])[N:3](C)[NH2:4]>>C/[C:2](F)=N/[CH3:1].C[N:3]=[NH:4]
broken C2–N3, N4–H5; formed C1–H5
activation energy 33.6 ± 0.6 kcal/mol, reaction energy 13.3 ± 0.6 kcal/mol

C=[N:1][C:2](F)(N(C)N)[CH3:3]>>C=[NH:1].CN(N)[C:2](F)=[CH2:3]
broken N1–C2, C3–H4; formed N1–H4
activation energy 71.2 ± 0.6 kcal/mol, reaction energy 28.9 ± 0.6 kcal/mol

C[C:1]12[C:2](=O)[N:3]1[CH2:4]2>>C[C:1]([N:3]=[C:2]=O)=[CH2:4]
broken C1–C2, N3–C4
activation energy 29.0 ± 0.4 kcal/mol, reaction energy -45.5 ± 0.4 kcal/mol

C[C:1]12[C:2](=O)[N:3]1[CH2:4]2>>C[C:1](=[C:2]=O)[N:3]=[CH2:4]
broken C1–C4, C2–N3
activation energy 37.3 ± 0.4 kcal/mol, reaction energy -12.2 ± 0.4 kcal/mol

C1[C:2]2([CH3:1])C(=[O:3])[N:4]12>>C1[C:2](=[CH2:1])C([OH:3])=[N:4]1
broken C1–H5, C2–N4; formed O3–H5
activation energy 61.4 ± 0.4 kcal/mol, reaction energy -14.9 ± 0.4 kcal/mol

O=C1[C:2]2([CH3:1])C[N:3]12>>O=C1[C:2](=[CH2:1])C[NH:3]1
broken C1–H4, C2–N3; formed N3–H4
activation energy 63.9 ± 0.4 kcal/mol, reaction energy -29.4 ± 0.4 kcal/mol

C[C:1]12[C:2](=O)[N:3]1[CH2:4]2>>C[C:1]1=[CH:4][C:2](=O)[NH:3]1
broken C1–C2, N3–C4, C4–H5; formed C2–C4, N3–H5
activation energy 74.2 ± 0.4 kcal/mol, reaction energy -23.1 ± 0.4 kcal/mol

C[C:1]12C(=O)N1[CH2:2]2>>C[CH:1]1C(=O)N1[CH:2]
broken C1–C2, C2–H3; formed C1–H3
activation energy 82.8 ± 0.4 kcal/mol, reaction energy 46.8 ± 0.4 kcal/mol

COC(CC[CH:2]=[O:3])[OH:1]>>CO[C@@H]1CC[C@H:2]([OH:3])[O:1]1
broken O1–H4; formed O1–C2, O3–H4
activation energy 40.6 ± 0.3 kcal/mol, reaction energy -5.6 ± 0.3 kcal/mol

COC(O)[CH2:1][CH2:2][CH:3]=O>>COC(O)[CH:1]=[CH2:2].O=[CH2:3]
broken C1–H4, C2–C3; formed C3–H4
activation energy 83.0 ± 0.4 kcal/mol, reaction energy 34.9 ± 0.3 kcal/mol

COC(C[CH2:2][CH:3]=O)[OH:1]>>COC(C[CH3:2])[O:1][CH:3]=O
broken O1–H4, C2–C3; formed O1–C3, C2–H4
activation energy 84.3 ± 0.3 kcal/mol, reaction energy -8.3 ± 0.3 kcal/mol

CO[CH:1]([OH:2])[CH2:3]CC=O>>CO[CH:1]=[O:2].O=CC[CH3:3]
broken C1–C3, O2–H4; formed C3–H4
activation energy 86.6 ± 0.3 kcal/mol, reaction energy 1.9 ± 0.3 kcal/mol

CO[CH:1]([OH:2])[CH2:3]CC=O>>CO[CH2:1][CH:3](CC=O)[OH:2]
broken C1–O2, C3–H4; formed C1–H4, O2–C3
activation energy 105.4 ± 0.3 kcal/mol, reaction energy 7.6 ± 0.3 kcal/mol